Computed reactions, easiest found (electronic energies, gas phase; products apart; ±1 kcal/mol)

{"reactant": "COC(O)(COC(F)(F)F)OC(C)=O", "reactions_kcal_mol": [{"product": "CC(=O)O.COC(=O)COC(F)(F)F", "barrier": 16, "reaction_energy": -3, "type": "loss of acetic acid"}, {"product": "CC(=O)OC(=O)COC(F)(F)F.CO", "barrier": 48, "reaction_energy": 13, "type": "loss of methanol"}, {"product": "CC(=O)O/C(O)=C\\OC(F)(F)F.CO", "barrier": 78, "reaction_energy": 31, "type": "loss of methanol"}, {"product": "C=C(O)OC(O)(COC(F)(F)F)OC", "barrier": 79, "reaction_energy": 27, "type": "[1,3] hydrogen shift"}]}